Calculated relative energies of isomers, kJ/mol (gas phase, electronic energies; best shapes found; ±2 kJ/mol)

| isomer | energy |
|---|---|
| CCC1=CSCC1=O | 0 |
| CCc1cscc1O | 3 |
| CCC1C=[S+]C=C1[O-] | 138 |